Computed reactions, easiest found (gas phase, no zero-point energy; products apart; closed-shell steps only; machine-learned potential, ±0.6 kcal/mol)

**N#CCOC1=C(O)CO1**
  C=C(O)C(=O)OCC#N   barrier 22 kcal/mol   reaction energy -51 kcal/mol
  N#CCO[C]OCC=O   barrier 59 kcal/mol   reaction energy 4 kcal/mol

* * *

**CC1=NCC[SiH2]C1**
  C=C1C[SiH2]CCN1   barrier 64 kcal/mol   reaction energy 7 kcal/mol
  C=NC(=C)C.C=[SiH2]   barrier 72 kcal/mol   reaction energy 72 kcal/mol
  C=N/C(C)=C\[SiH2]C   barrier 97 kcal/mol   reaction energy 18 kcal/mol

* * *

**CNNC/C(N)=C/O**
  C=C(N)CO.CN=N   barrier 51 kcal/mol   reaction energy 13 kcal/mol
  C=C(N)C=O.CNN   barrier 61 kcal/mol   reaction energy 6 kcal/mol
  CNNCC(=N)C=O.[H][H]   barrier 78 kcal/mol   reaction energy 26 kcal/mol

* * *

**C[C@H]1[C@H](N)CN(C)N1C**
  C=N[C@@H](C)[C@H](N)CNC   barrier 63 kcal/mol   reaction energy -9 kcal/mol
  C=NC[C@@H](N)[C@H](C)NC   barrier 64 kcal/mol   reaction energy -10 kcal/mol
  CC1=CCN(C)N1C.N   barrier 79 kcal/mol   reaction energy 11 kcal/mol
  CC(C=N)N(C)N(C)C   barrier 100 kcal/mol   reaction energy 16 kcal/mol